Calculated relative energies of isomers, eV (gas phase, electronic energies; best shapes found; ±0.02 eV)

| isomer | energy |
|---|---|
| CC(C)=C(N)CCl | 0.00 |
| CC(C)=C(Cl)CN | 0.16 |
| C/C(Cl)=C(\C)CN | 0.18 |